Computed reactions, easiest found (gas phase, electronic energies; products apart; closed-shell steps only)

reaction, reaction energy, barrier (kcal/mol)
COCC#CC1CO1>>C=C=CC1CO1.C=O  +6.2 ± 0.4  47.9 ± 0.4
COCC#CC1CO1>>COCC1=C=CCO1  +10.4 ± 0.3  62.4 ± 0.3
COCC#CC1CO1>>COC=C=C=CCO  -9.2 ± 0.3  65.2 ± 0.3
COCC#CC1CO1>>COCC#CC(C)=O  -27.8 ± 0.3  65.7 ± 2.0
COCC#CC1CO1>>COCC#CCC=O  -23.4 ± 0.3  72.2 ± 2.0
FCCC#COc1ccccc1>>C=CC#COc1ccccc1.F  +10.9 ± 0.8  62.1 ± 0.8
CC#CN(C)C>>C=[N+](C)/[C-]=C/C  +26.9 ± 0.4  61.0 ± 0.4
CC#CN(C)C>>C=C[C]N(C)C  +15.2 ± 0.4  68.6 ± 0.5
C#CCC(C)(C)C>>C=C(C)C.C=C=C  +24.6 ± 0.3  62.6 ± 0.3
CCC#CCCF>>C=CC#CCC.F  +10.3 ± 0.5  61.4 ± 0.5
CCC#CCCF>>C=C=C(CC)CF  +0.7 ± 0.5  78.7 ± 0.5
CCC#CCCF>>FCCC=C1CC1  +7.2 ± 0.5  106.4 ± 0.5
CCC#CCCF>>C#CCC.C=CF  +26.6 ± 0.5  119.7 ± 0.5
COCC#CCC#N>>C=C=CCC#N.C=O  +6.5 ± 0.6  48.6 ± 0.6
COCC#CCC#N>>C=C=C=CC#N.CO  +20.8 ± 0.6  63.0 ± 0.6
COCC#CCC#N>>COC=C=C1CC1=N  +40.6 ± 0.6  71.0 ± 0.6
COCC#CCC#N>>C#N.C=C=C=COC  +28.9 ± 0.6  74.4 ± 0.6
CS(=O)(=O)C#CCC(F)F>>CS(=O)(O)=C=C=CC(F)F  +37.9 ± 0.7  48.6 ± 0.7
CS(=O)(=O)C#CCC(F)F>>C=S(=O)(O)C#CCC(F)F  +46.9 ± 0.7  64.1 ± 0.7
CS(=O)(=O)C#CCC(F)F>>CS(=O)(O)=C=C1CC1(F)F  +61.1 ± 0.7  78.9 ± 0.7
CS(=O)(=O)C#CCC(F)F>>O=S1(=O)C/C1=C/CC(F)F  +9.9 ± 0.7  83.5 ± 2.1
CC(=O)NCC#CBr>>C/C(O)=N\CC#CBr  +12.4 ± 0.6  45.9 ± 0.6
CC(=O)NCC#CBr>>CC(=O)N1C/C1=C\Br  +7.6 ± 0.6  82.9 ± 0.6
CC(=O)NCC#CBr>>C.O=C=NCC#CBr  +17.0 ± 0.6  86.7 ± 0.6
CC(=O)NCC#CBr>>CC1=NCC=C(Br)O1  -18.6 ± 0.6  92.1 ± 0.7